Computed reactions, easiest found (gas phase, electronic energies; machine-learned potential, ±0.7 kcal/mol)

Start: C[C@H]1CCO[C@@]1(Cl)C#CN
- CC(CC=O)C(Cl)=C=CN: barrier 52.0 kcal/mol   ΔE = -2.8 kcal/mol
- C=CCCOC(Cl)=C=CN: barrier 53.4 kcal/mol   ΔE = 18.6 kcal/mol
- CC(CCCl)C(=O)C#CN: barrier 57.9 kcal/mol   ΔE = -6.9 kcal/mol
- C[C@H]1CCO[C@@]1(Cl)C=C=N: barrier 73.8 kcal/mol   ΔE = -15.0 kcal/mol